Addition, calculated reaction energy and barrier (gas phase, electronic energies; relative to separate molecules; closed-shell steps only; machine-learned potential)

(reaction energy, barrier; kJ/mol)
C=CC(O)Cl.CC1=C(CO)C1>>C=C1C[C@]1(CO)[C@H](C)[C@H](O)Cl  -164 ± 3  126 ± 3
N#CNOCO.O[C@H]1C=N[C@H]1O>>N=C(NOCO)N1C=C(O)C1O  -85 ± 4  138 ± 4
C=CC/C=C/Br.Cln1cccn1>>C=C/C=C/[C@H](Br)[C@@H]1CC=NN1Cl  -46 ± 4  180 ± 4
NCc1ncc[nH]1.O=C(O)CP>>NCC1=NCC(O/C(O)=C\P)N1  +113 ± 4  210 ± 4
BCOC#CS.NC1CCSS1>>BCO[C][C@H](S)N[C@H]1CCSS1  +1 ± 4  247 ± 9
C=C(C)C(=O)Br.C=C(C)P(C)F>>C=C(C)P(F)CCC(C)C(=O)Br  -91 ± 4  327 ± 4